Computed reactant, transition state and product (gas phase, electronic energies; machine-learned potential, ±0.6 kcal/mol)

CN(CO)C(Cl)N=O → C=NCO.O/N=C/Cl

Start (Å)
C -0.09 -0.13 1.59
N -0.39 -0.49 0.20
C -1.29 0.41 -0.47
O -0.87 1.76 -0.52
C 0.74 -0.93 -0.52
Cl 0.33 -1.84 -1.98
N 1.54 0.26 -1.04
O 2.63 0.32 -0.54
H 0.51 0.78 1.67
H -1.03 0.03 2.11
H 0.44 -0.96 2.06
H -1.49 0.02 -1.46
H -2.22 0.43 0.10
H -0.12 1.81 -1.12
H 1.40 -1.53 0.10

Saddle point (Å), 33 kcal/mol above the start
C 0.01 -0.11 1.47
N -0.39 -0.50 0.24
C -1.34 0.38 -0.46
O -1.00 1.73 -0.41
C 0.72 -1.06 -0.59
Cl 0.12 -1.95 -1.98
N 1.34 0.16 -0.95
O 2.01 0.56 0.14
H 1.28 0.56 0.98
H -0.59 0.65 1.95
H 0.52 -0.86 2.07
H -1.43 0.01 -1.47
H -2.29 0.28 0.06
H -0.18 1.81 -0.91
H 1.31 -1.72 0.04

Product (Å), +2 kcal/mol from the start
C -1.35 -0.48 2.19
N -0.78 -0.21 1.09
C -1.59 0.40 0.05
O -0.92 1.48 -0.52
C 1.91 -0.87 -1.63
Cl 0.75 -1.47 -2.73
N 1.71 0.27 -1.10
O 2.74 0.57 -0.21
H 2.43 1.38 0.20
H -2.41 -0.27 2.39
H -0.77 -0.94 2.99
H -1.79 -0.38 -0.69
H -2.53 0.79 0.44
H -0.08 1.15 -0.87
H 2.76 -1.50 -1.42

Changing bonds at start, saddle and product (Å; atoms numbered as listed): C1-H9 1.09, 1.51, 4.66; N2-C5 1.41, 1.49, 3.89; O8-H9 3.10, 1.11, 0.96


C=NNC(=S)OC(C)(C)Cl → C=N/N=C(/S)OC(C)(C)Cl ([1,3] hydrogen shift)

Start (Å)
C 1.68 3.36 -1.14
N 1.33 2.24 -0.64
N 0.13 1.76 -1.08
C -0.40 0.58 -0.66
S -1.86 0.10 -1.26
O 0.40 -0.01 0.22
C 0.10 -1.27 0.85
C 0.07 -2.41 -0.15
C -1.10 -1.18 1.75
Cl 1.55 -1.49 1.89
H 1.07 3.90 -1.86
H 2.62 3.78 -0.81
H -0.42 2.27 -1.75
H 0.02 -3.35 0.39
H 0.98 -2.39 -0.75
H -0.80 -2.31 -0.79
H -1.18 -2.10 2.33
H -2.00 -1.05 1.15
H -0.99 -0.34 2.43

Saddle point (Å), 35 kcal/mol above the start
C 1.59 3.46 -1.25
N 1.36 2.34 -0.68
N 0.17 1.76 -1.06
C -0.20 0.60 -0.55
S -1.73 0.23 -1.26
O 0.56 -0.02 0.32
C 0.18 -1.29 0.91
C 0.12 -2.38 -0.14
C -1.05 -1.15 1.76
Cl 1.57 -1.63 1.98
H 0.90 3.90 -1.96
H 2.51 3.96 -0.99
H -1.05 1.63 -1.73
H -0.02 -3.34 0.36
H 1.05 -2.40 -0.70
H -0.71 -2.20 -0.81
H -1.22 -2.09 2.30
H -1.92 -0.94 1.14
H -0.92 -0.35 2.48

Product (Å), +15 kcal/mol from the start
C 1.86 3.38 -1.02
N 1.49 2.25 -0.54
N 0.25 1.87 -1.07
C -0.16 0.74 -0.61
S -1.72 0.18 -1.23
O 0.54 0.02 0.27
C 0.14 -1.23 0.84
C 0.08 -2.34 -0.19
C -1.09 -1.10 1.71
Cl 1.53 -1.59 1.93
H 1.26 3.92 -1.75
H 2.81 3.78 -0.69
H -1.85 1.27 -2.00
H -0.05 -3.29 0.32
H 1.02 -2.36 -0.75
H -0.75 -2.19 -0.88
H -1.24 -2.03 2.25
H -1.97 -0.90 1.11
H -0.95 -0.30 2.43

Changing bonds at start, saddle and product (Å; atoms numbered as listed): N3-H13 1.01, 1.39, 2.37; S5-H13 2.65, 1.62, 1.34


C=C1CC2=C(C(=C)O1)C2C → C=C=C1C(=C)C1C.C=C=O (retro-[4+2] cycloaddition)

Start (Å)
C -1.09 2.60 0.02
C -0.96 1.36 0.46
C -1.82 0.19 0.02
C -0.96 -1.02 0.05
C 0.20 -1.10 0.65
C 0.82 0.01 1.33
C 2.06 0.08 1.84
O -0.01 1.12 1.45
C 0.07 -1.86 -0.64
C 0.75 -1.39 -1.90
H -0.44 3.39 0.38
H -1.86 2.84 -0.70
H -2.65 0.06 0.72
H -2.25 0.40 -0.96
H 2.43 0.99 2.28
H 2.68 -0.80 1.81
H -0.04 -2.94 -0.56
H 0.87 -0.31 -1.90
H 1.74 -1.84 -2.00
H 0.18 -1.67 -2.78

Saddle point (Å), 48 kcal/mol above the start
C -1.02 2.35 -0.80
C -0.60 1.47 0.13
C -1.80 0.09 0.16
C -0.94 -1.00 0.03
C 0.21 -1.39 0.66
C 0.94 -0.81 1.59
C 1.68 -0.43 2.60
O 0.29 1.40 0.97
C 0.09 -1.63 -0.83
C 0.88 -0.84 -1.85
H -0.56 3.33 -0.82
H -1.86 2.15 -1.44
H -2.22 0.24 1.15
H -2.47 0.30 -0.66
H 1.93 0.62 2.71
H 2.02 -1.14 3.33
H -0.09 -2.67 -1.08
H 1.06 0.17 -1.49
H 1.84 -1.33 -2.03
H 0.34 -0.78 -2.79

Product (Å), +20 kcal/mol from the start
C -0.14 2.58 0.05
C 0.92 2.41 0.80
C -2.53 -0.45 -0.31
C -1.28 -0.89 -0.30
C -0.06 -1.07 0.40
C 0.67 -0.95 1.47
C 1.41 -0.83 2.54
O 1.87 2.28 1.46
C -0.14 -1.48 -1.05
C 0.60 -0.68 -2.09
H -0.29 3.52 -0.43
H -0.84 1.76 -0.05
H -2.98 -0.03 0.58
H -3.13 -0.51 -1.21
H 1.99 0.07 2.72
H 1.46 -1.62 3.27
H -0.18 -2.55 -1.22
H 0.62 0.37 -1.82
H 1.63 -1.03 -2.19
H 0.12 -0.78 -3.06

Bond lengths, start to saddle to product (Å; atoms in order): C2-C3 1.52, 1.83, 4.62; C6-O8 1.39, 2.38, 3.44